Calculated barriers (gas phase, no zero-point energy; relative to separate molecules; closed-shell steps only)

Start: CC(=C/N)/C(S)=C\O
  C/C(C=N)=C(\S)CO   barrier 145 ± 2 kJ/mol  ([1,5] hydrogen shift)
  C/C(CN)=C(\S)C=O   barrier 147 ± 2 kJ/mol  ([1,5] hydrogen shift)
  C/C(=C/N)C(=S)CO   barrier 223 ± 2 kJ/mol  ([1,3] hydrogen shift)
  CC1=C(S)[C@@H](O)[C@@H]1N   barrier 260 ± 3 kJ/mol  (ring closure (ring of 4))

Start: OC1NNCO1
  NNCOC=O   barrier 179 ± 2 kJ/mol
  O=CNNCO   barrier 184 ± 2 kJ/mol
  C1=NNCO1.O   barrier 218 ± 2 kJ/mol  (loss of water)

Start: C=CC(C=C=CC)NC
  C=C/C=C\C#CC.CN   barrier 232 ± 3 kJ/mol  (loss of methylamine)
  C=N.CC=C=C/C=C/C   barrier 241 ± 3 kJ/mol
  CC=C=CC1(NC)CC1   barrier 266 ± 3 kJ/mol
  CC#C[C@@H]1CC[C@@H]1NC   barrier 321 ± 9 kJ/mol

Start: CS/C(O)=C(/C)S
  CC(S)=C=O.CS   barrier 184 ± 2 kJ/mol  (loss of methanethiol)
  CSC(=O)C(C)S   barrier 216 ± 2 kJ/mol  ([1,3] hydrogen shift)
  C.CC(=S)C(O)=S   barrier 231 ± 2 kJ/mol  (loss of methane)
  C=C(S)C(=O)SC.[H][H]   barrier 239 ± 2 kJ/mol  (loss of hydrogen)
  CSC(O)C(C)=S   barrier 246 ± 2 kJ/mol  ([1,3] hydrogen shift)
  CSC(=O)C(C)=S.[H][H]   barrier 301 ± 2 kJ/mol  (loss of hydrogen)
  C.CSC(O)=C=S   barrier 431 ± 2 kJ/mol  (loss of methane)

Start: CN(OC=O)C1SN1C
  CN(/C=[N+](/C)[S-])OC=O   barrier 89 ± 3 kJ/mol  (ring opening)
  C=NC1SN1C.O=CO   barrier 170 ± 3 kJ/mol  (loss of formic acid)
  C/N=C(\S)N(C)OC=O   barrier 200 ± 9 kJ/mol
  C/N=C1\SN1C.O=CO   barrier 209 ± 3 kJ/mol  (loss of formic acid)
  C/N=C1/SN1C.O=CO   barrier 212 ± 3 kJ/mol  (loss of formic acid)

Start: Cl[C@@H]1BO[C@H]1Br.N=C1C=CC=C1
  N=C1C=C[C@H]2[C@@H](Cl)[C@H](Br)OB[C@@H]12   barrier 64 ± 4 kJ/mol

Start: BCCF.CCN1CC1
  BC(CF)CCNCC   barrier 246 ± 9 kJ/mol

Start: N=c1oosc(=N)oo1
  N#CSOOC(=N)OO   barrier 232 ± 3 kJ/mol

Start: C=C(C)C(C)(F)CON
  C=C(C)C(=C)CON.F   barrier 237 ± 3 kJ/mol  (loss of hydrogen fluoride)
  C=C(C)/C(C)=C/ON.F   barrier 240 ± 3 kJ/mol  (loss of hydrogen fluoride)
  C[C@@H]1CNOC[C@]1(C)F   barrier 255 ± 3 kJ/mol
  C[C@@H]1CNOC[C@@]1(C)F   barrier 363 ± 3 kJ/mol

Start: CPC(C)(C=N)NO
  CC(=N)C=N.CPO   barrier 209 ± 2 kJ/mol
  CPNC(C)(O)C=N   barrier 242 ± 3 kJ/mol
  CP1NC1(C)C=N.O   barrier 261 ± 9 kJ/mol  (loss of water)
  CP1[C@@H](N)[C@@]1(C)NO   barrier 309 ± 2 kJ/mol
  CNC(O)(C=N)PC   barrier 359 ± 3 kJ/mol
  C=N.CP/C(C)=N\O   barrier 427 ± 2 kJ/mol

Start: C=NC(=O)F.ClC(Cl)=C1NN1
  O=C(F)NCC(Cl)(Cl)C1=NN1   barrier 59 ± 3 kJ/mol  (addition)

Start: CC(=C\O)/C(P)=C(/C)O
  CC(=O)/C(P)=C(/C)CO   barrier 117 ± 3 kJ/mol  ([1,5] hydrogen shift)
  CC(=O)[C@@]1(P)[C@H](C)[C@@H]1O   barrier 177 ± 3 kJ/mol
  C.CC(=O)C(P)=C=CO   barrier 312 ± 3 kJ/mol  (loss of methane)